Loss of ethanol: 6 computed examples (electronic energies, gas phase; closed-shell steps only; machine-learned potential)

(barrier; kcal/mol)
- CCOC(N)(ON)[SiH2]C → CCO.C[SiH2]C(=N)ON: 46.0 ± 0.6
- CCOC(PC)=C(C)C → CCO.CP=C=C(C)C: 57.0 ± 0.7
- OCCC(O)/C=C\B(O)O → CCO.O=C/C=C\B(O)O: 87.1 ± 0.7
- C=CC(O)CCO → C=CC=O.CCO: 88.7 ± 0.3
- N#Cc1ccc(/C=C/C(O)CCO)cc1 → CCO.N#Cc1ccc(/C=C/C=O)cc1: 92.4 ± 1.1
- CC(=O)O/C=C/C(O)CCO → CC(=O)O/C=C/C=O.CCO: 93.5 ± 0.4